Calculated reactions, lowest barriers found (gas phase, electronic energies; reactants and products apart)

C1CC2ON=C12.CN/C=C/S

| product | barrier (eV) | reaction energy (eV) |
|---|---|---|
| CN[C@@H](C=S)[C@]12CC[C@H]1ON2 | 0.47 ± 0.03 | -1.48 ± 0.03 |
| CNC(CS)N1OC2=C1CC2 | 2.28 ± 0.04 | +0.42 ± 0.03 |

CC(=N)C(=N)N.CCSN[SiH3]

| product | barrier (eV) | reaction energy (eV) |
|---|---|---|
| CCSN([SiH3])C(N)(N)C(C)=N | 1.27 ± 0.03 | -0.27 ± 0.03 |
| CCSN([SiH3])C(C)=N.N=CN | 3.60 ± 0.03 | 0.00 ± 0.03 |

COC#CC(F)(Cl)Br

| product | barrier (eV) | reaction energy (eV) |
|---|---|---|
| COC(Br)=C=C(F)Cl | 1.51 ± 0.02 | -0.32 ± 0.02 |
| COC(Cl)=C=C(F)Br | 1.73 ± 0.02 | -0.47 ± 0.02 |
| CO[C]/C(Br)=C(/F)Cl | 2.00 ± 0.03 | +0.46 ± 0.03 |
| CO[C]/C(Cl)=C(/F)Br | 2.22 ± 0.03 | +1.04 ± 0.02 |
| COC(F)=C=C(Cl)Br | 2.30 ± 0.03 | -0.43 ± 0.02 |
| CC(=C=O)C(F)(Cl)Br | 2.63 ± 0.03 | -1.99 ± 0.02 |
| CCl.O=C=C=C(F)Br | 2.92 ± 0.03 | -0.57 ± 0.02 |

ON1OCCS1

| product | barrier (eV) | reaction energy (eV) |
|---|---|---|
| O=NSCCO | 1.46 ± 0.02 | -1.07 ± 0.02 |
| O=NOCCS | 1.73 ± 0.02 | -0.63 ± 0.02 |
| ONOCC=S | 2.30 ± 0.09 | +0.47 ± 0.02 |